Calculated reactions, lowest barriers found (gas phase, electronic energies; products apart; closed-shell steps only; from a machine-learned potential)

CC/C(C#N)=C/CN
- CCC(=C=N)/C=C/N: activation energy 61.3 ± 0.6 kcal/mol   ΔE 21.7 ± 0.6 kcal/mol
- CCC1(/C=C/N)C=N1: activation energy 61.9 ± 2.1 kcal/mol   ΔE 39.4 ± 0.6 kcal/mol
- CC[C@@]1(C#N)C[C@@H]1N: activation energy 63.0 ± 0.6 kcal/mol   ΔE 6.3 ± 0.6 kcal/mol
- CC/C(C#N)=[C-]/C[NH3+]: activation energy 65.1 ± 0.6 kcal/mol   ΔE 62.3 ± 0.6 kcal/mol
- CC[C@@H](C#N)[C@@H]1CN1: activation energy 71.7 ± 0.6 kcal/mol   ΔE 12.3 ± 0.6 kcal/mol
- C=C/C(C#N)=C\C.N: activation energy 76.4 ± 0.6 kcal/mol   ΔE 12.5 ± 0.6 kcal/mol
- CCC(=C=N)C1CN1: activation energy 77.2 ± 0.6 kcal/mol   ΔE 39.5 ± 0.6 kcal/mol
- N#CC1(CCN)CC1: activation energy 81.3 ± 2.1 kcal/mol   ΔE 8.8 ± 0.6 kcal/mol